Calculated reactions (gas phase, no zero-point energy; closed-shell steps only)

reaction, barrier (kcal/mol)
NCC(=C=O)[Si]1(Cl)CP1>>C=P[SiH](Cl)C(=C=O)CN  42 ± 2
NCC(=C=O)[Si]1(Cl)CP1>>NC[C@@]1(C=O)P2C[Si@@]21Cl  48 ± 2
NCC(=C=O)[Si]1(Cl)CP1>>C=N.O=C=C[Si]1(Cl)CP1  51 ± 1
NCC(=C=O)[Si]1(Cl)CP1>>Cl.NCC(=C=O)[Si]1=PC1  67 ± 1
NCC(=C=O)[Si]1(Cl)CP1>>O=C1NC[C@@H]1[Si@]1(Cl)CP1  69 ± 1
NCC(=C=O)[Si]1(Cl)CP1>>OC1=C([Si]2(Cl)CP2)CN1  70 ± 1
C/C=C\CS>>C=CC=C.S  53 ± 1
CCCC1CCNS1>>CCCC(=S)CCN  73 ± 1
CCCC1CCNS1>>C=CC(CCC)SN  78 ± 1
CCCC1CCNS1>>C1=CSNC1.CCC  88 ± 2
CCCC1CCNS1>>C=NSC(C)CCC  105 ± 1
CC(O)N=C=O>>CC=O.N#CO  38 ± 1
CC(O)N=C=O>>C/C=N/C(=O)O  48 ± 1
CC(O)N=C=O>>CC=O.N=C=O  53 ± 1
CC(O)N=C=O>>C=CO.N=C=O  60 ± 1
CC(O)N=C=O>>C/C(O)=N\C=O  62 ± 1
CC(O)N=C=O>>C.O=C=NC=O  89 ± 1
CCC1=C(OC)COC1S>>CCc1cocc1OC.S  37 ± 1
CCC1=C(OC)COC1S>>CC/C(C=S)=C(/CO)OC  38 ± 1
CCC1=C(OC)COC1S>>CC[C@@]12S[C@@H]1OC[C@H]2OC  57 ± 1
CCC1=C(OC)COC1S>>CC[C@@]1(C)C(=O)CO[C@@H]1S  72 ± 1
CC(N)C(C)(C)CCF>>C=CC(C)(C)C(C)N.F  61 ± 1
CC(N)C(C)(C)CCF>>CC1(C)CCCC1N.F  87 ± 1
CC(N)C(C)(C)CCF>>C.CC(C)(C=N)CCF  87 ± 2
CC(N)C(C)(C)CCF>>CC(C)CCF.CC=N  99 ± 1
CC(N)C(C)(C)CCF>>C.CC1(C)C[C@@H](F)[C@@H]1N  104 ± 2
CC(N)C(C)(C)CCF>>C=CN.CC(C)CCF  106 ± 1
N=CC1=C(CON)C1>>N/C=C1/C/C1=C\ON  37 ± 1
N=CC1=C(CON)C1>>C=C1CC1C=N.N=O  44 ± 1
N=CC1=C(CON)C1>>N.N=CC1=C(C=O)C1  58 ± 1
C/N=C1\COCC1(Cl)C=N>>C#N.CNC1=C(Cl)COC1  38 ± 1
C/N=C1\COCC1(Cl)C=N>>C=N[C@@]12COC[C@]1(Cl)[C@H]2N  62 ± 1
C/N=C1\COCC1(Cl)C=N>>C=NC1=C(C=N)COC1.Cl  62 ± 1
C/N=C1\COCC1(Cl)C=N>>C=NC(=C)C(Cl)(C=N)CO  87 ± 1